OCCC1CO1 with 16 partners: lowest calculated barriers found (electronic energies, gas phase; reactants and products apart; closed-shell steps only)

methylborane: CBCOCCCO, barrier 31.0 ± 0.6 kcal/mol, ΔE -32.3 ± 0.6 kcal/mol
dimethylborane: CB(C)COCCCO, barrier 36.9 ± 0.6 kcal/mol, ΔE -32.8 ± 0.6 kcal/mol
cyclopentadiene: OCC[C@H]1O[C@H]1[C@H]1C=CCC1, barrier 53.2 ± 0.4 kcal/mol, ΔE -21.9 ± 0.4 kcal/mol
2-methoxybutadiene: C/C=C(\C[C@H]1O[C@@H]1CCO)OC, barrier 60.7 ± 0.5 kcal/mol, ΔE -25.2 ± 0.5 kcal/mol
hydrogen cyanide: N#CC(CO)CCO, barrier 52.9 ± 0.6 kcal/mol, ΔE -39.9 ± 0.6 kcal/mol
acetic acid: CC(=O)OC(CO)CCO, barrier 33.8 ± 0.5 kcal/mol, ΔE -24.7 ± 0.4 kcal/mol
methyl vinyl ether: CO[C@H](C)OCC[C@@H]1CO1, barrier 47.2 ± 0.4 kcal/mol, ΔE -19.0 ± 0.4 kcal/mol
phosphine: OCCC(P)CO, barrier 55.2 ± 2.1 kcal/mol, ΔE -33.7 ± 0.5 kcal/mol
silane: [H][H].[SiH3]OCCC1CO1, barrier 38.0 ± 0.5 kcal/mol, ΔE -15.1 ± 0.5 kcal/mol
formic acid: OC(O)OCCC1CO1, barrier 40.6 ± 0.4 kcal/mol, ΔE -1.2 ± 0.4 kcal/mol
vinyl alcohol: O=CCC(CO)CCO, barrier 44.7 ± 0.4 kcal/mol, ΔE -40.1 ± 0.4 kcal/mol
1-methoxybutadiene: C/C=C\[C@H](OC)[C@H]1O[C@H]1CCO, barrier 60.7 ± 0.5 kcal/mol, ΔE -19.2 ± 0.5 kcal/mol
1,3-butadiene: C/C=C\C[C@H](CO)[C@H]1CO1, barrier 55.0 ± 2.0 kcal/mol, ΔE -21.1 ± 0.4 kcal/mol
methyl azide: C/N=[N+]1/[N-]CC(CCO)O1, barrier 57.5 ± 0.7 kcal/mol, ΔE +10.0 ± 0.7 kcal/mol
isoprene: C=C(C)[C@H](C)[C@H](CO)[C@@H]1CO1, barrier 57.5 ± 2.1 kcal/mol, ΔE -18.7 ± 0.5 kcal/mol
methylenetrimethylphosphorane: CP(C)(C)(C)OCCC1CO1, barrier 0.2 ± 0.8 kcal/mol, ΔE -22.2 ± 0.8 kcal/mol